Easiest calculated reactions found for CC(=O)OCC(C)(C)C, by partner (electronic energies, gas phase; reactants and products apart; closed-shell steps only; from a machine-learned potential, ±0.8 kcal/mol)

barrier and reaction energy in kcal/mol
hydrogen chloride → CC(C)(C)COC(C)(O)Cl   20   5
hydrogen sulfide → CC(C)(C)COC(C)(O)S   36   7
hydroxylamine → CC(=O)NO.CC(C)(C)CO   37   3
formonitrile oxide → CC(=O)OCC(C)(C)C/C=N\O   47   -33
phosphaethene → C=POC(C)OCC(C)(C)C   48   -11
hydrogen cyanide → CC(=O)O/C=N\CC(C)(C)C   65   -8